Calculated reactions, lowest barriers found (electronic energies, gas phase; relative to separate molecules; closed-shell steps only; from a machine-learned potential, ±0.8 kcal/mol)

reaction, reaction energy, barrier (kcal/mol)
CONC1CO1.N[C@@H]1[C@@H]2CON12 >> CON[C@H]([O-])C[O+]1C[C@H]2[C@@H](N)N21  37.3  61.8